Isomers by computed energy, kJ/mol (gas phase, no zero-point energy; best shapes found; ±3 kJ/mol)

CCOC(=C/Br)/C(C)=N/C < CCOC1=C(C)N(C)C1Br < CCOC1(CBr)C/C1=N\C < CC[OH+]C(=[C-]/Br)/C(C)=N/C
0, 45, 84, 308

---

CC1(N)CC(=S)C(N)=N1 < C/C(N)=C/C(=S)C(=N)N < CC1(N)C=C([S-])C(=[NH2+])N1 < C/C(N)=C\C(=S)C(=N)N < CC1(N)C=C([S-])C(=N)[NH2+]1
0, 11, 28, 41, 137

---

C=CC(O)(F)N=[SiH2] < C=C/C(F)=[N+](\[O-])[SiH3] < C=CC1(F)ON1[SiH3] < C/C=C(/F)ON=[SiH2]
0, 120, 132, 220

---

C=C(CCC=O)C(C)=O < C=COCC(=C)C(C)=O < C=C1COCCOC1=C
0, 78, 111